Calculated reactions, lowest barriers found (electronic energies, gas phase; reactants and products apart; closed-shell steps only)

C=CC(F)(C(=C)N=O)C(N)N
- C=CC(F)(C=N)C(=C)N=O.N: barrier 56.4 ± 0.8 kcal/mol, reaction energy 15.8 ± 0.8 kcal/mol  (loss of ammonia)
- C=CC(C(=C)N=O)=C(N)N.F: barrier 67.9 ± 0.8 kcal/mol, reaction energy -2.0 ± 0.8 kcal/mol  (loss of hydrogen fluoride)
- C=C=C(C(=C)N=O)C(N)N.F: barrier 70.1 ± 0.8 kcal/mol, reaction energy 23.4 ± 0.8 kcal/mol  (loss of hydrogen fluoride)
- C=C(N=O)[C@]1(F)[C@@H](C)N[C@H]1N: barrier 73.8 ± 0.8 kcal/mol, reaction energy 2.4 ± 0.8 kcal/mol


CC(=N)COCF
- C=C(C)N.O=CF: barrier 53.0 ± 0.5 kcal/mol, reaction energy -1.6 ± 0.5 kcal/mol
- C/C(N)=C\OCF: barrier 69.6 ± 0.5 kcal/mol, reaction energy 8.0 ± 0.5 kcal/mol  ([1,3] hydrogen shift)
- C=O.CC(=N)CF: barrier 80.9 ± 0.5 kcal/mol, reaction energy 17.4 ± 0.5 kcal/mol  (loss of formaldehyde)
- CC(=N)C=O.CF: barrier 91.2 ± 0.5 kcal/mol, reaction energy 12.3 ± 0.5 kcal/mol  (loss of fluoromethane)
- C.N#CCOCF: barrier 103.0 ± 0.5 kcal/mol, reaction energy 8.5 ± 0.5 kcal/mol  (loss of methane)
- CC#N.COCF: barrier 106.7 ± 2.1 kcal/mol, reaction energy 6.6 ± 0.5 kcal/mol


C/C=N/C(=C/N)[B-]1(C)[NH2+]O1
- C.C/C=N/C(C=N)=[B-]1\[NH2+]O1: barrier 74.3 ± 0.7 kcal/mol, reaction energy 46.9 ± 0.7 kcal/mol  (loss of methane)


O=C(Cl)OC1CCN1
- C1=NCC1.O=C(O)Cl: barrier 25.8 ± 0.6 kcal/mol, reaction energy 18.6 ± 0.6 kcal/mol
- C1=CNC1.O=C(O)Cl: barrier 31.7 ± 0.6 kcal/mol, reaction energy 27.3 ± 0.6 kcal/mol
- C=CNCOC(=O)Cl: barrier 60.1 ± 2.1 kcal/mol, reaction energy -5.9 ± 0.6 kcal/mol


F[C@H]1[C@H]2O[C]N12.[SiH3]C1CCO1
- F[C@H]1[C@H]2O[C@@H]([SiH2][C@H]3CCO3)N12: barrier 4.1 ± 0.8 kcal/mol, reaction energy -64.6 ± 0.8 kcal/mol  (addition)
- [CH]N1[C@@H](F)[C@H]1O[SiH2][C@H]1CCO1: barrier 22.5 ± 0.8 kcal/mol, reaction energy -59.8 ± 0.8 kcal/mol


C=CCCN(C)/C=C/S(C)=O
- C=CCCN(C)/C=C/[S+]([CH2-])O: barrier 49.7 ± 0.8 kcal/mol, reaction energy 30.4 ± 0.8 kcal/mol  ([1,3] hydrogen shift)
- C=CCCN(C)/C=[C-]/[S+](C)O: barrier 51.8 ± 0.8 kcal/mol, reaction energy 40.1 ± 0.8 kcal/mol  ([1,3] hydrogen shift)
- C/N=C\CS(C)=O.C=CC=C: barrier 63.4 ± 0.8 kcal/mol, reaction energy 19.5 ± 0.8 kcal/mol  (loss of butadiene)
- C=CCC/N=C\C(C)S(C)=O: barrier 82.7 ± 2.1 kcal/mol, reaction energy -3.9 ± 0.8 kcal/mol  ([1,3] shift of a group)


CN(/C=C/c1ccncc1)CCCO
- C=O.CCN(C)/C=C/c1ccncc1: barrier 94.3 ± 1.0 kcal/mol, reaction energy 18.9 ± 1.0 kcal/mol  (loss of formaldehyde)


COC(=O)/C=C/N(C)CCC#N
- C/N=C\CC(=O)OC.C=CC#N: barrier 65.5 ± 0.8 kcal/mol, reaction energy 27.5 ± 0.8 kcal/mol
- CO/C([O-])=C/C/[N+](C)=C\CC#N: barrier 86.8 ± 2.2 kcal/mol, reaction energy 50.8 ± 0.8 kcal/mol  ([1,3] hydrogen shift)
- COC(=O)/C=C/N1CCC(=N)C1: barrier 98.2 ± 0.9 kcal/mol, reaction energy 0.0 ± 0.8 kcal/mol
- C=O.CN(/C=C/[C]O)CCC#N: barrier 104.0 ± 0.8 kcal/mol, reaction energy 85.4 ± 0.8 kcal/mol  (loss of formaldehyde)